Easiest reactions found, calculated (electronic energies, gas phase; ±0.4 kcal/mol)

# CC1=C[C@@H](C)[C@](C)(O)O1

| product | barrier (kcal/mol) | reaction energy (kcal/mol) |
|---|---|---|
| CC(=O)CC(C)C(C)=O | 36.8 | -7.1 |
| CC(=O)C(C)/C=C(/C)O | 43.5 | +1.6 |
| CC(=O)[C@H]1[C@@H](C)[C@]1(C)O | 53.8 | +14.6 |
| C=C(O)C(C)CC(C)=O | 68.8 | +7.3 |